Calculated reaction path (electronic energies, gas phase; machine-learned potential, ±3 kJ/mol)

CC(=O)CCS(N)(=O)=O → CC(=O)CCS(=N)(=O)O ([1,3] hydrogen shift)

18
reactant, positions in Å
C -0.127 0.830 0.770
S -0.349 2.220 -0.297
O -0.252 3.398 0.504
O -1.486 1.969 -1.126
N 0.981 2.150 -1.273
C -0.158 -0.484 0.020
C -0.018 -1.667 0.954
C -0.099 -3.028 0.316
O 0.142 -1.520 2.145
H -0.939 0.900 1.494
H 0.810 0.980 1.301
H 1.601 2.927 -1.091
H 0.703 2.104 -2.242
H -1.089 -0.585 -0.541
H 0.649 -0.530 -0.713
H 0.144 -3.794 1.046
H 0.577 -3.092 -0.536
H -1.109 -3.190 -0.061

18
transition state, 197 kJ/mol above the reactant
C -0.176 0.836 0.786
S -0.157 2.239 -0.289
O -0.277 3.408 0.518
O -1.222 1.969 -1.342
N 0.997 2.130 -1.359
C -0.106 -0.474 0.031
C 0.034 -1.651 0.974
C -0.027 -3.015 0.341
O 0.185 -1.495 2.165
H -1.087 0.927 1.377
H 0.669 0.964 1.460
H 1.757 2.787 -1.238
H -0.205 2.092 -2.037
H -0.991 -0.614 -0.591
H 0.749 -0.476 -0.649
H 0.222 -3.775 1.074
H 0.652 -3.072 -0.509
H -1.034 -3.191 -0.039

18
product, 107 kJ/mol relative to the reactant
C -0.225 0.837 0.728
S -0.029 2.239 -0.336
O -0.255 3.405 0.459
O -1.273 1.943 -1.283
N 1.154 2.121 -1.270
C -0.055 -0.481 0.004
C 0.085 -1.639 0.971
C 0.056 -3.015 0.361
O 0.215 -1.461 2.161
H -1.202 0.934 1.199
H 0.534 0.966 1.499
H 1.909 2.723 -0.963
H -0.992 2.187 -2.175
H -0.892 -0.673 -0.669
H 0.842 -0.453 -0.622
H 0.322 -3.756 1.108
H 0.735 -3.071 -0.488
H -0.948 -3.219 -0.012

Bond lengths, start to saddle to product (Å; atoms in order): N5–H13 1.01, 1.38, 2.33; O4–H13 2.46, 1.24, 0.97